Calculated relative energies of isomers, kcal/mol (gas phase, electronic energies; best shapes found; from a machine-learned potential)

CC(=O)CC(C)S  0.0
C=C[C@@H](O)[C@@H](C)S  17.3 ± 0.5
C[C@@H]1O[C@H]1[C@@H](C)S  24.7 ± 0.5

CC(=O)NOC(C)=O  0.0
C=C(O)ONC(C)=O  24.4 ± 0.6
C=C1NOC(C)(O)O1  27.2 ± 0.6

CC1=N[C@H](O)[C@H](C)C(=N)C1  0.0
C=C(CC(=N)CC)NC=O  0.6 ± 0.7
C=C1CC(=N)[C@@H](C)[C@@H](O)N1  3.7 ± 0.7
C=C(N)CC(=N)C(C)C=O  12.9 ± 0.7

C/C=N/SC(=C=O)C=S  0.0
CCN1SC(=C=S)C1=O  2.7 ± 0.6
CC/N=C(\[O-])C(=S)C#[S+]  37.3 ± 2.1